Isomers, calculated energies in kJ/mol (gas phase, no zero-point energy; best shapes found; from a machine-learned potential)

| isomer | energy |
|---|---|
| C[SiH](C)CC(C)(C)C=N | 0 |
| CC(C)/C(=C/N)[SiH](C)C | 8 ± 3 |
| C[SiH](C)[C@@H]1[C@@H](N)C1(C)C | 40 ± 3 |
| C[SiH](C)[C-]1C([NH3+])C1(C)C | 303 ± 3 |

---

| isomer | energy |
|---|---|
| CCO[SiH](C)CBr | 0 |
| CCOC[SiH](C)Br | 31 ± 2 |
| CCOCC[SiH2]Br | 59 ± 2 |
| CCOC[SiH2]CBr | 198 ± 2 |

---

| isomer | energy |
|---|---|
| C/C=C\C(F)=S | 0 |
| C=C/C=C(/F)S | 38 ± 2 |
| CC=C=C(F)S | 107 ± 2 |
| CC(S)C#CF | 174 ± 2 |

---

| isomer | energy |
|---|---|
| CC=C=CC(C)(C)O | 0 |
| CC1(C)OC1C1CC1 | 24 ± 1 |
| CC(C)(O)C=C1CC1 | 30 ± 1 |

---

| isomer | energy |
|---|---|
| CC(C)=C(O)/C(C)=N/O | 0 |
| C/C(N=O)=C(/O)C(C)C | 32 ± 3 |
| CC(C)=C(O)/C(C)=[NH+]/[O-] | 42 ± 3 |

---

| isomer | energy |
|---|---|
| CC[C@@]1(C=O)ONC[C@@H]1C | 0 |
| CC[C@@]12ON(C[C@@H]1C)[C@H]2O | 54 ± 3 |
| C/C=C/NO/C(=C\O)CC | 90 ± 3 |

---

| isomer | energy |
|---|---|
| CC[C@H]1CO[C@@H]([C@H](C)S)[C@@H]1C | 0 |
| CC[C@@H](CO)[C@@H](C)/C=C(/C)S | 43 ± 3 |
| CC[C@@H](CO)[C@@H](C)CC(C)=S | 46 ± 3 |

---

| isomer | energy |
|---|---|
| O=C(CF)C(S)CCl | 0 |
| O[C@@]1(CF)S[C@H]1CCl | 20 ± 2 |
| O/C(CF)=C(/S)CCl | 24 ± 2 |
| OC(CF)C(=S)CCl | 40 ± 2 |
| OC(S)(/C=C/Cl)CF | 48 ± 2 |
| O/C(=C/F)C(S)CCl | 52 ± 2 |
| C=CC(O)(CF)SCl | 60 ± 2 |

---

| isomer | energy |
|---|---|
| CP1CC(=O)CO1 | 0 |
| CP1CC(O)=CO1 | 49 ± 2 |
| CP(C)OC=C=O | 131 ± 2 |
| C=PCC(O)C=O | 150 ± 2 |
| C/P=C\C(O)=C/O | 169 ± 2 |
| C=PC/C(O)=C\O | 184 ± 2 |
| C=C(O)[CH-]/[O+]=P\C | 228 ± 9 |

---

| isomer | energy |
|---|---|
| C/C(Br)=C1/C=[N+]([O-])CC1=O | 0 |
| C/C(Br)=C1\C(=O)ON2CC12 | 26 ± 3 |
| C/C(Br)=C1\C(=O)C\C1=N\O | 63 ± 3 |
| C/C(Br)=C1\C(=O)CC1N=O | 115 ± 3 |
| C/C(Br)=C/C(C=C=O)N=O | 138 ± 3 |
| C=C(Br)C1=C(O)CC1N=O | 154 ± 3 |
| C/C(Br)=C1\C(O)=CC1N=O | 175 ± 3 |